Partners for O/C=C/CCO: lowest calculated barriers found (gas phase, electronic energies; reactants and products apart; closed-shell steps only)

hydroxyborane: OBC(O)CCCO, barrier 76 ± 2 kJ/mol, ΔE -118 ± 2 kJ/mol
hydrogen chloride: OCCCC(O)Cl, barrier 79 ± 2 kJ/mol, ΔE -83 ± 2 kJ/mol
hydrogen bromide: OCCCC(O)Br, barrier 85 ± 2 kJ/mol, ΔE -88 ± 2 kJ/mol
cyclopentadiene: OCC[C@@H]1[C@@H](O)[C@H]2C=C[C@@H]1C2, barrier 106 ± 2 kJ/mol, ΔE -107 ± 2 kJ/mol
ammonia: N.O=CCCCO, barrier 132 ± 2 kJ/mol, ΔE -39 ± 2 kJ/mol
pyrrole: O=C[C@@H](CCO)[C@@H]1CC=CN1, barrier 142 ± 3 kJ/mol, ΔE -28 ± 3 kJ/mol
methanol: CO.O=CCCCO, barrier 160 ± 1 kJ/mol, ΔE -39 ± 1 kJ/mol
hydrogen fluoride: OCCCC(O)F, barrier 162 ± 2 kJ/mol, ΔE -85 ± 2 kJ/mol
ethanol: CCOC(O)CCCO, barrier 205 ± 2 kJ/mol, ΔE -93 ± 2 kJ/mol
trimethylamine: CN(C)CC(CO)CCO, barrier 411 ± 3 kJ/mol, ΔE -79 ± 3 kJ/mol